Substitution at carbon, calculated barrier and reaction energy (gas phase, electronic energies; relative to the pair in contact; products in contact)

(barrier, reaction energy; kcal/mol)
- CS(=O)CF.[Cl-] → CS(=O)CCl.[F-]: 37.4 ± 0.4, 17.9 ± 0.4
- CS(=O)(=O)CF.[Br-] → CS(=O)(=O)CBr.[F-]: 37.2 ± 0.5, 23.7 ± 0.6
- N#CCF.[Br-] → N#CCBr.[F-]: 30.5 ± 0.4, 29.7 ± 0.4
- CF.[N-]=[N+]=[N-] → CN=[N+]=[N-].[F-]: 27.3 ± 0.3, 16.0 ± 0.3
- CC(=O)OC(=O)Cc1ccc(N)cc1.[C-]#N → CC(=O)[O-].N#CC(=O)Cc1ccc(N)cc1: 9.3 ± 1.1, -3.9 ± 1.1
- C=[O+]C.CC(=O)OC(=O)CS → C=O.CO/C(CS)=[O+]\C(C)=O: 54.0 ± 0.8, 3.8 ± 0.8